Calculated reactions, lowest barriers found (gas phase, electronic energies; products apart; closed-shell steps only; from a machine-learned potential)

Reactions of O=C=C1OCCCN=C1F
* O=C1C2=C(F)N1CCCO2, reaction energy 48.0 ± 0.8 kcal/mol; Ea = 55.4 ± 0.7 kcal/mol
* FC1=COCCC=N1.[C-]#[O+], reaction energy -1.4 ± 0.7 kcal/mol; Ea = 64.3 ± 0.7 kcal/mol
* C=CC/N=C(/F)C(O)=C=O, reaction energy 10.4 ± 0.7 kcal/mol; Ea = 67.7 ± 0.7 kcal/mol
* O=CC1=C(F)N=CCCO1, reaction energy -3.0 ± 0.7 kcal/mol; Ea = 69.1 ± 0.7 kcal/mol
* O=C=C=C(F)NCCC=O, reaction energy -2.3 ± 0.7 kcal/mol; Ea = 76.9 ± 0.7 kcal/mol
* C=COC(=C=O)C(F)N=C, reaction energy 25.8 ± 0.7 kcal/mol; Ea = 79.4 ± 0.7 kcal/mol
* C=N/C(F)=C1\OCCC1=O, reaction energy -4.2 ± 0.7 kcal/mol; Ea = 83.5 ± 2.1 kcal/mol

Reactions of CN/C=C(\F)C(N)(O)S
* CN/C=C(\F)C(N)=O.S, reaction energy -10.2 ± 0.6 kcal/mol; Ea = 26.1 ± 0.6 kcal/mol
* CN/C=C(\F)C(=N)O.S, reaction energy 1.8 ± 0.6 kcal/mol; Ea = 27.6 ± 0.6 kcal/mol
* CN/C=C(\F)C(=O)S.N, reaction energy -2.2 ± 0.6 kcal/mol; Ea = 36.9 ± 0.6 kcal/mol
* CN/C=C(\F)C(N)=S.O, reaction energy -8.6 ± 0.6 kcal/mol; Ea = 38.7 ± 0.6 kcal/mol
* CN/C=C(\F)C(=N)S.O, reaction energy 7.0 ± 0.6 kcal/mol; Ea = 51.3 ± 0.6 kcal/mol
* CNC[C@@]1(F)S[C@@]1(N)O, reaction energy -2.1 ± 0.6 kcal/mol; Ea = 59.3 ± 0.6 kcal/mol

Reactions of CCNC=C=C(C)C
* C=C.CC(C)=CC=N, reaction energy 3.3 ± 0.6 kcal/mol; Ea = 53.6 ± 0.6 kcal/mol
* CC/N=C/C=C(C)C, reaction energy -20.2 ± 0.6 kcal/mol; Ea = 68.2 ± 0.6 kcal/mol
* C=C.CC(C)=C=CN, reaction energy 21.7 ± 0.6 kcal/mol; Ea = 75.1 ± 0.6 kcal/mol
* C.CC#C/C=N/CC, reaction energy 15.7 ± 0.6 kcal/mol; Ea = 81.7 ± 0.6 kcal/mol
* CC1NC=CC1(C)C, reaction energy -29.7 ± 0.6 kcal/mol; Ea = 100.0 ± 0.6 kcal/mol
* CC(C)=CC1CCN1, reaction energy -5.0 ± 0.6 kcal/mol; Ea = 108.7 ± 0.6 kcal/mol

Reactions of CN/C(=C/N)C(F)C(O)=C=N
* CN/C(C=N)=C/C(O)=C=N.F, reaction energy 4.6 ± 0.8 kcal/mol; Ea = 29.5 ± 0.8 kcal/mol
* CN/C(=C/N)C(F)C(=O)C=N, reaction energy -20.5 ± 0.8 kcal/mol; Ea = 55.5 ± 0.8 kcal/mol
* CN/C(=C/N)[C@@H](F)[C@]1(O)C=N1, reaction energy 5.5 ± 0.8 kcal/mol; Ea = 61.4 ± 0.8 kcal/mol

Reactions of C=C(C)C(Cl)/C=C\S
* CC1(C)[C@H](C=S)[C@@H]1Cl, reaction energy 4.2 ± 0.6 kcal/mol; Ea = 31.1 ± 0.6 kcal/mol

Reactions of CC(C#CS)SS
* CC1/C(=C\S)S1=S, reaction energy 8.5 ± 0.5 kcal/mol; Ea = 27.0 ± 0.5 kcal/mol
* CC(C=C=[SH+])S[S-], reaction energy 26.9 ± 2.1 kcal/mol; Ea = 34.0 ± 0.5 kcal/mol
* CC=C=C(S)SS, reaction energy -0.9 ± 0.5 kcal/mol; Ea = 40.8 ± 0.5 kcal/mol
* CC(C=C=S)SS, reaction energy -13.6 ± 0.5 kcal/mol; Ea = 46.0 ± 0.5 kcal/mol

Reactions of N=C[Si@@H](O)[C@@](O)(Cl)C=O
* Cl.N=C[SiH](O)C(=O)C=O, reaction energy 17.1 ± 0.6 kcal/mol; Ea = 41.7 ± 0.6 kcal/mol
* N=C[SiH](O)C(=O)C(=O)Cl.[H][H], reaction energy 26.5 ± 0.6 kcal/mol; Ea = 57.8 ± 0.7 kcal/mol

Reactions of C[C@@H]1C=C=CO[C@@H](C#N)S1
* C/C=C/C=C/OC(=S)C#N, reaction energy -22.4 ± 0.7 kcal/mol; Ea = 42.3 ± 0.7 kcal/mol
* C/C=C\C1=COC(C#N)S1, reaction energy -26.8 ± 0.7 kcal/mol; Ea = 47.6 ± 2.2 kcal/mol
* C\C=C/C(=C/[O-])/[S+]=C\C#N, reaction energy -8.2 ± 0.7 kcal/mol; Ea = 60.9 ± 2.1 kcal/mol
* C[C@@H]1C=C=CO[C@]2(C=N2)S1, reaction energy 34.5 ± 0.7 kcal/mol; Ea = 77.3 ± 0.7 kcal/mol

Reactions of SC1=CC(Br)CO1
* SC1(Br)C=CCO1, reaction energy 3.4 ± 0.5 kcal/mol; Ea = 25.5 ± 0.5 kcal/mol
* S=C1CC(Br)CO1, reaction energy -10.3 ± 0.5 kcal/mol; Ea = 52.8 ± 0.5 kcal/mol
* O=C(S)[C@@H]1C[C@@H]1Br, reaction energy 1.8 ± 0.5 kcal/mol; Ea = 53.3 ± 0.5 kcal/mol
* SC1=CCC(Br)O1, reaction energy -0.1 ± 0.5 kcal/mol; Ea = 58.0 ± 0.5 kcal/mol
* C/C(Br)=C\C(=O)S, reaction energy -8.9 ± 0.5 kcal/mol; Ea = 65.0 ± 0.5 kcal/mol

Reactions of C[C@@H]1CCSC2=N[C@@H](C)[C@@H]21
* C/C=N/C1=CC(C)CCS1, reaction energy -8.4 ± 0.7 kcal/mol; Ea = 28.7 ± 0.7 kcal/mol
* C/C=C/C(C)CCSC#N, reaction energy -2.5 ± 0.7 kcal/mol; Ea = 68.9 ± 0.7 kcal/mol
* C=C[C@H]1C(=N)SCC[C@H]1C, reaction energy -8.1 ± 0.7 kcal/mol; Ea = 77.7 ± 0.7 kcal/mol

Reactions of CO/N=N/C(C)=C(C)C
* CON1N=C(C)C1(C)C, reaction energy 16.0 ± 0.6 kcal/mol; Ea = 37.1 ± 0.6 kcal/mol
* C=C(C)/C(C)=N/NOC, reaction energy 13.6 ± 0.6 kcal/mol; Ea = 95.5 ± 0.6 kcal/mol

Reactions of Cc1c(CF)n(C)oc1=O
* C/N=C(/CF)C1(C)OC1=O, reaction energy 8.5 ± 0.7 kcal/mol; Ea = 54.9 ± 2.1 kcal/mol
* C/N=C(\CF)C1(C)OC1=O, reaction energy 9.1 ± 0.7 kcal/mol; Ea = 57.1 ± 2.1 kcal/mol
* C=N/C(CF)=C(/C)C(=O)O, reaction energy -18.2 ± 0.7 kcal/mol; Ea = 65.6 ± 0.7 kcal/mol
* C=c1c(=O)on(C)c1=C.F, reaction energy 20.4 ± 0.7 kcal/mol; Ea = 74.0 ± 0.8 kcal/mol